Lowest calculated barriers found (electronic energies, gas phase; closed-shell steps only; machine-learned potential, ±0.7 kcal/mol)

reaction, reaction energy, barrier (kcal/mol)
C/N=C(/C)C(=O)C1(C)CO1>>C=C(CO)C(=O)/C(C)=N\C  -9  63